Easiest calculated reactions found for CN=C=N, by partner (gas phase, no zero-point energy; reactants and products apart; closed-shell steps only)

hydrogen fluoride: C/N=C(/N)F, barrier 106 ± 1 kJ/mol, ΔE -74 ± 2 kJ/mol
phosphaethene: CPN(C)C#N, barrier 57 ± 2 kJ/mol, ΔE -157 ± 2 kJ/mol
methanol: CNC(=N)OC, barrier 133 ± 2 kJ/mol, ΔE -113 ± 2 kJ/mol
1-methoxybutadiene: CO/C=C/C(C)N(C)C#N, barrier 117 ± 3 kJ/mol, ΔE -92 ± 3 kJ/mol
isoprene: CC1=CCC(=N)N(C)C1, barrier 150 ± 3 kJ/mol, ΔE -157 ± 3 kJ/mol
hydroxyborane: BOC(=N)NC, barrier 144 ± 2 kJ/mol, ΔE -80 ± 2 kJ/mol
methyl vinyl ether: COC(C)N(C)C#N, barrier 113 ± 2 kJ/mol, ΔE -112 ± 2 kJ/mol
silane: C/N=C/N[SiH3], barrier 139 ± 1 kJ/mol, ΔE -176 ± 1 kJ/mol
phenol: C/N=C(/N)C1C=CC=CC1=O, barrier 112 ± 3 kJ/mol, ΔE -7 ± 3 kJ/mol
methanethiol: CNC(=N)SC, barrier 144 ± 2 kJ/mol, ΔE -96 ± 2 kJ/mol
N,N-dimethylvinylamine: C=CN(C)C.CNC#N, barrier 94 ± 3 kJ/mol, ΔE -15 ± 3 kJ/mol
vinyl alcohol: CNC(=N)CC=O, barrier 82 ± 2 kJ/mol, ΔE -134 ± 2 kJ/mol
methyl azide: C/N=c1/[nH]nnn1C, barrier 128 ± 2 kJ/mol, ΔE -90 ± 2 kJ/mol
cyclopentadiene: CN(C#N)C1C=CCC1, barrier 119 ± 3 kJ/mol, ΔE -85 ± 3 kJ/mol
pyrrole: CN(C#N)C1CC=CN1, barrier 143 ± 3 kJ/mol, ΔE -3 ± 3 kJ/mol
trimethylphosphine: C/N=C(\[NH-])[P+](C)(C)C, barrier 68 ± 2 kJ/mol, ΔE -6 ± 2 kJ/mol
aniline: CNC(=N)C1C=CC=CC1=N, barrier 167 ± 3 kJ/mol, ΔE +4 ± 3 kJ/mol
performic acid: C/N=C(/N)OOC=O, barrier 104 ± 2 kJ/mol, ΔE -72 ± 2 kJ/mol
trimethylamine: CN=C=NC.CNC, barrier 295 ± 2 kJ/mol, ΔE +16 ± 2 kJ/mol
formonitrile oxide: C/N=c1/[nH]cno1, barrier 76 ± 2 kJ/mol, ΔE -218 ± 2 kJ/mol
hydrogen chloride: C/N=C(/N)Cl, barrier 40 ± 1 kJ/mol, ΔE -79 ± 2 kJ/mol
imidazole: C/N=C(/N)C1C=NC=N1, barrier 134 ± 3 kJ/mol, ΔE -23 ± 3 kJ/mol
hydrazoic acid: C/N=C(/N)N=[N+]=[N-], barrier 75 ± 2 kJ/mol, ΔE -86 ± 2 kJ/mol
dimethylamine: C/N=C(\[NH-])[NH+](C)C, barrier 50 ± 2 kJ/mol, ΔE -1 ± 2 kJ/mol
nitrone: CN1CN(C)C(=N)O1, barrier 70 ± 2 kJ/mol, ΔE -148 ± 2 kJ/mol
methyl hydroperoxide: CNC(=N)OOC, barrier 147 ± 2 kJ/mol, ΔE -106 ± 2 kJ/mol
nitric acid: CNC(=N)O[N+](=O)[O-], barrier 27 ± 2 kJ/mol, ΔE -65 ± 2 kJ/mol
formic acid: C/N=C(/N)OC=O, barrier 39 ± 2 kJ/mol, ΔE -62 ± 2 kJ/mol
hydrogen sulfide: C/N=C(/N)S, barrier 112 ± 2 kJ/mol, ΔE -85 ± 1 kJ/mol
hydrazine: C/N=C(\[NH-])[NH2+]N, barrier 63 ± 2 kJ/mol, ΔE +13 ± 2 kJ/mol